Easiest calculated reactions found for N=CCCCO, by partner (gas phase, no zero-point energy; reactants and products apart; closed-shell steps only)

| partner | products | barrier (kcal/mol) | reaction energy (kcal/mol) |
|---|---|---|---|
| isoprene | C/C=C(/C)COCCCC=N | 58.7 ± 0.8 | -10.8 ± 0.8 |
| imidazole | N[C@H](CCCO)[C@@H]1C=NC=N1 | 30.1 ± 0.8 | -1.3 ± 0.8 |
| hydrazine | NNC(N)CCCO | 45.9 ± 0.6 | -16.6 ± 0.6 |
| hydrogen bromide | N=C(Br)CCCO.[H][H] | 63.2 ± 0.5 | 12.2 ± 0.5 |
| methyl vinyl ether | CC=O.CNC1CCCO1 | 48.8 ± 0.7 | -20.0 ± 0.7 |
| ozone | N=C(CCCO)OOO | 18.9 ± 2.1 | -56.9 ± 0.6 |
| 1-methoxybutadiene | COC/C=C\COCCCC=N | 65.9 ± 0.8 | -2.4 ± 0.8 |
| hydroxylamine | NOC(N)CCCO | 38.6 ± 0.6 | -14.5 ± 0.6 |